Calculated reactions (gas phase, electronic energies; relative to separate molecules; closed-shell steps only)

C#CBC=C.C[C@@H]1N[C@@]12CS2
- C#C[BH-](C=C)CSC1=[NH+]C1C: barrier 169 ± 3 kJ/mol

COC1CC(O)=CN1C
- COC1CC(=O)CN1C: barrier 273 ± 3 kJ/mol  ([1,3] hydrogen shift)
- C/N=C/C(C)(O)CC=O: barrier 294 ± 3 kJ/mol
- COC(C)N(C)C=C=O: barrier 363 ± 3 kJ/mol

F[C@@H](Cl)O[C@@H]1CO1
- CC(=O)OC(F)Cl: barrier 249 ± 9 kJ/mol
- O=CCOC(F)Cl: barrier 256 ± 9 kJ/mol